Easiest reactions found, calculated (electronic energies, gas phase; products apart; closed-shell steps only; from a machine-learned potential)

Reactant: CC(C(=O)Cl)N(C)O
Product: CC1C(=O)ON1C.Cl
Barrier: 35.3 ± 0.6 kcal/mol
Reaction energy: 8.8 ± 0.6 kcal/mol

Reactant: CC(C(=O)Cl)N(C)O
Product: C/C=C(\O)Cl.CN=O
Barrier: 46.8 ± 0.6 kcal/mol
Reaction energy: 39.9 ± 0.6 kcal/mol

Reactant: CC(C(=O)Cl)N(C)O
Product: CC(=C=O)N(C)O.Cl
Barrier: 52.7 ± 0.6 kcal/mol
Reaction energy: 32.7 ± 0.6 kcal/mol

Reactant: CC(C(=O)Cl)N(C)O
Product: C/N=C(\C)C(=O)Cl.O
Barrier: 58.2 ± 0.6 kcal/mol
Reaction energy: -22.3 ± 0.6 kcal/mol

Reactant: CC(C(=O)Cl)N(C)O
Product: C/N=C(/C)C(=O)Cl.O
Barrier: 59.2 ± 0.6 kcal/mol
Reaction energy: -21.3 ± 0.6 kcal/mol

Reactant: CC(C(=O)Cl)N(C)O
Product: C=NC(C)C(=O)Cl.O
Barrier: 61.0 ± 0.6 kcal/mol
Reaction energy: -19.7 ± 0.6 kcal/mol

Reactant: N/C=C1/CCNC1
Product: N=CC1=CNCC1.[H][H]
Barrier: 58.0 ± 0.5 kcal/mol
Reaction energy: 22.7 ± 0.5 kcal/mol

Reactant: N/C=C1/CCNC1
Product: N=CC1CCNC1
Barrier: 68.5 ± 0.5 kcal/mol
Reaction energy: -0.6 ± 0.5 kcal/mol

Reactant: N/C=C1/CCNC1
Product: C=C(CN)CC=N
Barrier: 69.4 ± 2.1 kcal/mol
Reaction energy: 8.4 ± 0.5 kcal/mol

Reactant: N/C=C1/CCNC1
Product: NCC12CCN1C2
Barrier: 93.0 ± 0.5 kcal/mol
Reaction energy: 30.6 ± 0.5 kcal/mol

Reactant: COC1=C(N)PC(SC)C1
Product: COC1=C(N)P=CC1.CS
Barrier: 50.8 ± 0.7 kcal/mol
Reaction energy: 18.1 ± 0.7 kcal/mol

Reactant: COC1=C(N)PC(SC)C1
Product: CO[C@]12C[C@@H](SC)P1[C@H]2N
Barrier: 53.0 ± 2.1 kcal/mol
Reaction energy: 16.6 ± 0.7 kcal/mol

Reactant: COC1=C(N)PC(SC)C1
Product: CO[C@]12C[C@H](SC)P1[C@@H]2N
Barrier: 56.7 ± 2.1 kcal/mol
Reaction energy: 14.8 ± 0.7 kcal/mol

Reactant: COC1=C(N)PC(SC)C1
Product: COC1=C([NH3+])[P-]C(SC)C1
Barrier: 66.8 ± 0.7 kcal/mol
Reaction energy: 44.4 ± 0.7 kcal/mol

Reactant: COC1=C(N)PC(SC)C1
Product: COC1=C([NH-])[PH2+]C(SC)C1
Barrier: 77.2 ± 0.7 kcal/mol
Reaction energy: 53.1 ± 0.7 kcal/mol

Reactant: CC(Br)CON
Product: Br.C/C=C\ON
Barrier: 54.9 ± 0.4 kcal/mol
Reaction energy: 19.4 ± 0.5 kcal/mol

Reactant: CC(Br)CON
Product: Br.C/C=C/ON
Barrier: 55.0 ± 0.4 kcal/mol
Reaction energy: 19.7 ± 0.5 kcal/mol

Reactant: CC(Br)CON
Product: Br.C=CCON
Barrier: 56.2 ± 0.4 kcal/mol
Reaction energy: 23.8 ± 0.5 kcal/mol

Reactant: CC(Br)CON
Product: CCC(Br)ON
Barrier: 60.0 ± 0.5 kcal/mol
Reaction energy: -4.1 ± 0.4 kcal/mol

Reactant: CC(Br)CON
Product: CC(CBr)ON
Barrier: 60.0 ± 2.0 kcal/mol
Reaction energy: -1.9 ± 0.4 kcal/mol

Reactant: CC(Br)CON
Product: NOCCCBr
Barrier: 72.5 ± 0.4 kcal/mol
Reaction energy: 1.1 ± 0.4 kcal/mol